Lowest calculated barriers found (electronic energies, gas phase; reactants and products apart)

reactant: C=C[C@](S)(OC)[C@@H](C)F
product: C=CC(=S)C(C)F.CO
barrier: 37.4 ± 0.6 kcal/mol
reaction energy: +11.2 ± 0.6 kcal/mol

reactant: C=C[C@](S)(OC)[C@@H](C)F
product: C/C=C(\S)C(C)F.C=O
barrier: 46.8 ± 0.6 kcal/mol
reaction energy: +6.1 ± 0.6 kcal/mol

reactant: C=C[C@](S)(OC)[C@@H](C)F
product: CO[C@@]1([C@@H](C)F)S[C@H]1C
barrier: 53.3 ± 0.6 kcal/mol
reaction energy: -9.1 ± 0.6 kcal/mol

reactant: C=C[C@](S)(OC)[C@@H](C)F
product: CO[C@@]1([C@@H](C)F)S[C@@H]1C
barrier: 57.1 ± 0.6 kcal/mol
reaction energy: -8.1 ± 0.6 kcal/mol

reactant: C=C[C@](S)(OC)[C@@H](C)F
product: C=C=C(OC)C(C)F.S
barrier: 61.1 ± 2.1 kcal/mol
reaction energy: +30.3 ± 0.6 kcal/mol

reactant: C=C[C@](S)(OC)[C@@H](C)F
product: C=C/C(S)=C(/C)F.CO
barrier: 73.5 ± 0.7 kcal/mol
reaction energy: +10.8 ± 0.6 kcal/mol


reactant: CCO[C@H](Cl)/C=C/[C@@H](Cl)Br
product: CC=O.Cl/C=C\CC(Cl)Br
barrier: 52.9 ± 0.7 kcal/mol
reaction energy: +5.8 ± 0.7 kcal/mol

reactant: CCO[C@H](Cl)/C=C/[C@@H](Cl)Br
product: CC=O.Cl/C=C/CC(Cl)Br
barrier: 53.0 ± 0.7 kcal/mol
reaction energy: +6.7 ± 0.7 kcal/mol


reactant: C=C(C)CN=C=O.C=CC(=C)OC
product: COC1=CCCC(C)(CN=C=O)C1
barrier: 26.5 ± 0.9 kcal/mol
reaction energy: -40.5 ± 0.9 kcal/mol


reactant: C=[O+][O-].CS(=O)(=O)CN=C=O
product: CS(=O)(=O)C/N=C1/OCOO1
barrier: 1.2 ± 0.8 kcal/mol
reaction energy: -42.1 ± 0.8 kcal/mol

reactant: C=[O+][O-].CS(=O)(=O)CN=C=O
product: CS1(=O)(CN=C=O)OCOO1
barrier: 6.6 ± 0.8 kcal/mol
reaction energy: -5.0 ± 0.8 kcal/mol


reactant: CS(=O)CN=C=O.Cl
product: CS(=O)CNC(=O)Cl
barrier: 21.4 ± 0.6 kcal/mol
reaction energy: -15.7 ± 0.6 kcal/mol


reactant: OC/C=C1/COCC(O)C1
product: C=C(CCO)COCC=O
barrier: 50.1 ± 0.4 kcal/mol
reaction energy: +14.8 ± 0.4 kcal/mol

reactant: OC/C=C1/COCC(O)C1
product: C=C(CCO)CC(O)C=O
barrier: 62.9 ± 0.4 kcal/mol
reaction energy: +2.0 ± 0.4 kcal/mol

reactant: OC/C=C1/COCC(O)C1
product: O[C@H]1COC[C@H]([C@@H]2CO2)C1
barrier: 74.7 ± 0.4 kcal/mol
reaction energy: +10.4 ± 0.4 kcal/mol

reactant: OC/C=C1/COCC(O)C1
product: C=CC1=COCC(O)C1.O
barrier: 79.6 ± 0.4 kcal/mol
reaction energy: +3.1 ± 0.4 kcal/mol

reactant: OC/C=C1/COCC(O)C1
product: O[C@H]1COC[C@@H]([C@H]2CO2)C1
barrier: 80.9 ± 0.4 kcal/mol
reaction energy: +11.9 ± 0.4 kcal/mol

reactant: OC/C=C1/COCC(O)C1
product: C/C(=C\CO)COCC=O
barrier: 97.8 ± 0.5 kcal/mol
reaction energy: +13.5 ± 0.4 kcal/mol